Loss of hydrogen bromide: 6 computed examples (gas phase, no zero-point energy; products apart; closed-shell steps only; machine-learned potential, ±2 kJ/mol)

(barrier, reaction energy; kJ/mol)
CNNC(F)C(=O)Br | Br.CNNC(F)=C=O | 240 | 202
C[C@H]1CC=C[C@]1(O)Br | Br.CC1CC=CC1=O | 76 | 18
CCC(N)(Br)NO | Br.CC/C(N)=N/O | 251 | 13
C/C(Br)=C(/CF)C(F)(Br)CO | Br.C=C=C(CF)C(F)(Br)CO | 284 | 122
CC(C#N)(CS)C(=N)Br | Br.CC1(C#N)CSC1=N | 170 | 49
C=C(C=N)C(C)(N)Br | Br.C=C(N)C(=C)C=N | 333 | 96